Calculated relative energies of isomers, eV (gas phase, electronic energies; best shapes found; from a machine-learned potential, ±0.03 eV)

C=C1O[C@@H](Cl)CC[C@]1(C)Cl < C=C1CC[C@H](Cl)O[C@@]1(C)Cl < C=C1CC[C@H](Cl)O[C@H]1CCl < C/C(Cl)=C(\CCl)CCC=O < C=C(Cl)C(=C)CCC(O)Cl < C=C(C/C=C\Cl)C(C)(O)Cl
0.00, 0.04, 0.20, 0.33, 0.61, 0.67